Isomers, calculated energies in kJ/mol (gas phase, electronic energies; best shapes found; ±1.9 kJ/mol)

[SiH3]BCc1cccs1 < [SiH3]B/C=C1/C=CCS1 < B1CC2(C=CCS2)[SiH2]1 < [SiH3][B-]12CC13CC=C[S+]23 < C[C@@]12SC=C[C@@H]1B2[SiH3]
0, 35, 94, 105, 110

---

C/C(N)=N\O < CC(=[NH2+])N[O-] < CN([O-])C=[NH2+] < CC(N)N=O < CC1NN1O
0, 32, 57, 86, 179